Calculated start, saddle point and product (gas phase, no zero-point energy; machine-learned potential, ±1.2 kJ/mol)

C=C([O-])C1CCC1 → CC(=O)C1C[CH-]C1 ([1,5] hydrogen shift)

Reactant (Å):
C -1.78 -0.66 -1.10
C -0.61 -1.23 -0.64
O -0.04 -2.28 -1.07
C 0.13 -0.58 0.54
C 1.52 -0.05 0.11
C 0.93 1.38 0.10
C -0.23 0.86 0.98
H -2.30 -1.13 -1.92
H -2.20 0.24 -0.67
H 0.16 -1.33 1.34
H 1.90 -0.46 -0.82
H 2.27 -0.16 0.89
H 0.57 1.65 -0.89
H 1.54 2.19 0.49
H -1.23 1.22 0.77
H -0.01 1.01 2.04

Transition state (Å), 192 kJ/mol above it:
C -1.20 -0.14 -1.33
C -0.60 -1.19 -0.50
O -0.52 -2.39 -0.78
C 0.17 -0.65 0.69
C 1.48 -0.01 0.11
C 0.70 1.32 0.02
C -0.20 0.78 1.16
H -1.52 -0.51 -2.31
H -2.01 0.38 -0.81
H 0.29 -1.44 1.43
H 1.88 -0.45 -0.80
H 2.26 -0.05 0.89
H -0.29 0.78 -1.12
H 1.25 2.25 0.17
H -1.26 1.05 1.16
H 0.19 0.94 2.18

Product (Å), at 158 kJ/mol:
C -1.23 -0.22 -1.42
C -0.61 -1.16 -0.42
O -0.79 -2.37 -0.50
C 0.24 -0.57 0.66
C 1.54 0.10 0.08
C 0.85 1.47 0.21
C -0.15 0.84 1.19
H -1.45 -0.76 -2.35
H -2.17 0.14 -1.00
H 0.41 -1.35 1.40
H 1.86 -0.25 -0.90
H 2.37 -0.12 0.79
H -0.59 0.65 -1.55
H 1.46 2.29 0.60
H -1.22 1.10 1.11
H 0.10 0.88 2.27

Bond lengths, start to saddle to product (Å; atoms in order): C6–H13 1.09, 1.61, 2.41; C1–H13 3.29, 1.31, 1.09